Computed reactions, easiest found (gas phase, no zero-point energy; products apart)

reaction, barrier, reaction energy (kJ/mol)
C=C(C)C(C#CC)SC>>C=S.CC#CC=C(C)C  166 ± 3  +85 ± 3
C=C(C)C(C#CC)SC>>C=C(C)C=C=CC.C=S  181 ± 3  +99 ± 3
C=C(C)C(C#CC)SC>>C=C=C1C(SC)C1(C)C  238 ± 3  +65 ± 3
C=C(C)C(C#CC)SC>>CSC1C=C(C)C=C1C  314 ± 3  -139 ± 3
C1=NCSCCN1>>C=N/C=N/CCS  197 ± 2  +70 ± 2
C1=NCSCCN1>>C=N/C=N\CCS  229 ± 2  +74 ± 2
C1=NCSCCN1>>C=NCNCC=S  238 ± 2  +108 ± 2
C1=NCSCCN1>>C=CSCNC=N  267 ± 2  +32 ± 2
C1=NCSCCN1>>C=CN/C=N\CS  338 ± 9  +61 ± 2
C1=NCSCCN1>>C1N[C@H]2NC[C@H]2S1  373 ± 2  +34 ± 2
C1=NCSCCN1>>C=N/C=N\CC=S.[H][H]  410 ± 2  +225 ± 2
C1=NCSCCN1>>C=N/C=N\CSC  465 ± 2  +80 ± 2
CC1CS/C(=N/S)C(=O)C1>>CC1CSC(N=S)=C(O)C1  62 ± 3  +38 ± 3
CC1CS/C(=N/S)C(=O)C1>>C=CCS/C(=N/S)C(=C)O  267 ± 3  +129 ± 3
CC1CS/C(=N/S)C(=O)C1>>C=C(C)CC(=O)C(=S)NS  270 ± 3  +32 ± 3
CC1CS/C(=N/S)C(=O)C1>>CC(C)CSC1=NSC1=O  314 ± 3  +57 ± 3
CC1CS/C(=N/S)C(=O)C1>>C=C(C)CC(=O)/C(S)=N\S  334 ± 9  +91 ± 3
CC[C@H](O)[C@](C)(F)Br>>Br.C=C(F)C(O)CC  222 ± 2  +102 ± 2
CC[C@H](O)[C@](C)(F)Br>>CC[C@@H](Br)[C@](C)(O)F  233 ± 3  -35 ± 2
CC[C@H](O)[C@](C)(F)Br>>CC[C@](O)(Br)[C@@H](C)F  236 ± 3  -9 ± 2
CC[C@H](O)[C@](C)(F)Br>>C=C(Br)C(O)CC.F  252 ± 2  +78 ± 2
CC[C@H](O)[C@](C)(F)Br>>CC[C@H](O)[C@H](F)CBr  306 ± 3  +28 ± 2
CC[C@H](O)[C@](C)(F)Br>>C/C=C\C(C)(F)Br.O  320 ± 2  +72 ± 2
CC[C@H](O)[C@](C)(F)Br>>CC.CC(F)(Br)C=O  388 ± 2  +81 ± 2
CC[C@H](O)[C@](C)(F)Br>>CC(F)Br.CCC=O  404 ± 2  +76 ± 2